Calculated barriers for different R in [R]COC(=O)OC with hydrogen chloride (addition) (gas phase, no zero-point energy; relative to separate molecules; lowest routes found; ±3 kJ/mol)

R = isopropenyl: C=C(C)COC(=O)OC.Cl → C=C(C)COC(O)(Cl)OC

barrier, reaction energy (kJ/mol)
hydroxymethyl: 76, 44
carbamoyl: 80, 51
methyl: 82, 52
aminomethyl: 83, 51
4-chlorophenyl: 84, 46
isopropenyl: 84, 52
H: 84, 46
vinyl: 86, 45
propargyl: 86, 54
ethynyl: 88, 48
methylsulfonyl: 89, 34
dimethylphosphino: 93, 50
bromo: 96, 52
dimethylamino: 100, 41
methylsulfinyl: 104, 32
hydroxy: 105, 61
cyano: 115, 44